Isomers, calculated energies in kcal/mol (gas phase, electronic energies; best shapes found; machine-learned potential)

CNOCC(=O)S  0.0
CNOCC(O)=S  0.3 ± 0.5
C[NH2+]O/C=C(/O)[S-]  25.0 ± 0.5

---

CCC(=S)N(C)CN  0.0
CC/C(=N/CN)SC  8.4 ± 0.6
CCC1SNCN1C  12.4 ± 0.6
C/C=C(\S)N(C)CN  16.9 ± 0.6

---

O=C(F)C(=C=S)C(F)F  0.0
O=C(F)/C(=C/F)C(F)=S  4.8 ± 0.6
O=C=C(C(F)=S)C(F)F  6.6 ± 0.6
O=C(F)C1=C(F)SC1F  8.5 ± 0.6
O=C1SC(F)=C1C(F)F  14.6 ± 0.6
O=CC(C(F)=S)=C(F)F  17.8 ± 0.6
O=C=C=C(F)SC(F)F  33.7 ± 0.7

---

CC(=O)OC1CC=CCC1  0.0
C[C@@H]1O[C@H]2CC=C[C@H](C2)O1  18.9 ± 0.4
C=C/C=C\C(C)OC(C)=O  19.4 ± 0.4

---

CCN(C)C#CC(C)=N  0.0
C=C(N)C#CN(C)CC  5.5 ± 0.6
C=[N+]([C-]=C=C(C)N)CC  40.4 ± 0.6

---

C1C[C@@H]2CC[C@H](C1)C2  0.0
CCC1C=CCCC1  12.6 ± 0.3
C1CC[C@H]2CC[C@H]2C1  19.2 ± 0.3
C=CC=C(CC)CC  28.9 ± 0.3
C=CCC/C=C/CC  34.5 ± 0.3
C=CCC(C=C)CC  35.8 ± 0.3

---

CO[C@@H]1C=CCC[C@@H]1C(N)=O  0.0
CO[C@@H]1C[C@H]2CC[C@@H]1C(=N)O2  5.3 ± 0.8
CO[C@@H]1C=CCC[C@@H]1C(=N)O  12.7 ± 0.8
C=C/C=C(/OC)C(C)C(N)=O  12.8 ± 0.8
COC1C=CCC/C1=C(/N)O  24.1 ± 0.8
CO[C@@H]1[C@H]2C=CC[C@@H]1[C@]2(N)O  31.8 ± 0.8

---

C#CCC(ON[SiH3])/C(O)=N/C  0.0
C=C1CC1(ON[SiH3])/C(O)=N\C  4.7 ± 0.8
C#CC/C(ON[SiH3])=C(/O)NC  10.8 ± 0.8

---

C=C1CCOCC1(C)F  0.0
C=C(CC=O)C(C)(C)F  0.6 ± 0.6
C=C(CC)C(C)(F)C=O  2.7 ± 0.6
C=C1CCOC1(C)CF  4.6 ± 0.6
C=CC(=C)C(C)(F)CO  12.2 ± 0.7

---

CO[C@@H]1O[SiH2][C@H]2CCC=C[C@@H]12  0.0
COC(=O)[C@@H]1C=CCC[C@@H]1[SiH3]  19.8 ± 0.8
COC(=O)/C=C/CCCC=[SiH2]  56.3 ± 0.8